Calculated relative energies of isomers, eV (gas phase, electronic energies; best shapes found; machine-learned potential, ±0.02 eV)

C[C@]1(N)CC[C@H](P)S1  0.00
CCC(P)SC(C)=N  0.43
CC(=N)CCC(P)S  0.63
CC(N)(S)CCC=P  0.86

CCN1CCCC1=N  0.00
CCN1CCC=C1N  0.60
C=CC/C(N)=N/CC  0.68
CC[NH+]1CCC=C1[NH-]  1.98

CO/C=C(\O)C=N  0.00
COCNC=C=O  0.28
COC1NC=C1O  0.81
CO[C@H]1N[C@@H]2O[C@H]12  1.23
CO[C@H]1N[C@H]2O[C@H]21  1.25

CC(C)=CCC(=O)O  0.00
C=CC(C)(C)OC=O  0.65
CC1(C)C=CC(O)O1  0.68
CC(C)(O)/C=C\C=O  0.99
CC1(C)C[C@H]2O[C@H]2O1  1.23
C=C(C)/C=C\C(O)O  1.26